Computed reactant, transition state and product (electronic energies, gas phase; ±2 kcal/mol)

N=C1CO/C(=C\S)C1 → C=C([NH-])CC(=O)C=[SH+] (ring opening)

15
reactant, positions in Å
N -1.07 -0.85 -2.41
C -0.71 -0.36 -1.29
C -1.51 -0.25 -0.01
O -0.62 0.22 0.99
C 0.67 0.28 0.49
C 1.72 0.40 1.31
S 1.65 0.49 3.05
C 0.65 0.20 -1.01
H -2.03 -1.18 -2.37
H -2.33 0.46 -0.12
H -1.92 -1.22 0.28
H 2.71 0.47 0.88
H 0.32 0.44 3.15
H 1.44 -0.42 -1.42
H 0.73 1.20 -1.45

15
transition state, 47.9 kcal/mol above the reactant
N -0.48 -1.47 -1.81
C -0.69 -0.38 -1.16
C -1.87 -0.04 -0.42
O -0.49 0.79 1.16
C 0.59 0.54 0.54
C 1.73 0.07 1.18
S 1.81 -0.21 2.87
C 0.47 0.58 -0.96
H -1.32 -2.04 -1.81
H -2.25 0.97 -0.42
H -2.51 -0.82 -0.04
H 2.65 -0.06 0.63
H 0.52 0.11 3.07
H 1.35 0.25 -1.49
H 0.18 1.58 -1.27

15
product, 38.4 kcal/mol relative to the reactant
N -0.30 -1.56 -1.70
C -0.73 -0.46 -1.12
C -2.07 -0.22 -0.77
O -0.29 1.13 1.46
C 0.55 0.63 0.71
C 1.76 0.04 1.21
S 2.08 0.04 2.88
C 0.32 0.58 -0.79
H -1.09 -2.18 -1.87
H -2.35 0.68 -0.26
H -2.82 -0.97 -0.98
H 2.49 -0.41 0.56
H 0.92 0.66 3.17
H 1.23 0.34 -1.32
H -0.03 1.57 -1.09

Bond lengths, start to saddle to product (Å; atoms in order): C3–O4 1.43, 2.25, 3.16